Computed reactant, transition state and product (electronic energies, gas phase; from a machine-learned potential, ±0.6 kcal/mol)

N/C(=N\O)C(N)(O)O → N/C(=[NH+]\O)C(N)([O-])O ([1,4] hydrogen shift)

Start (Å)
N 1.28 -0.08 1.07
C 0.57 -0.08 -0.08
N 1.06 -0.09 -1.27
O 2.47 -0.05 -1.21
C -0.95 -0.17 0.04
N -1.39 0.75 1.04
O -1.53 0.06 -1.21
O -1.32 -1.43 0.52
H 2.27 0.10 1.01
H 0.78 0.19 1.89
H 2.71 -0.05 -2.14
H -2.34 0.51 1.29
H -1.39 1.68 0.66
H -0.81 0.06 -1.86
H -1.25 -2.04 -0.22

Saddle point (Å), 26.5 kcal/mol above the start
N 1.30 -0.06 1.11
C 0.57 -0.05 0.02
N 0.98 -0.00 -1.20
O 2.33 0.21 -1.48
C -0.99 -0.12 -0.01
N -1.46 0.76 1.06
O -1.36 0.14 -1.25
O -1.30 -1.44 0.43
H 2.30 0.02 1.07
H 0.81 0.04 1.98
H 2.56 -0.51 -2.08
H -2.34 0.39 1.39
H -1.64 1.66 0.65
H 0.06 0.15 -1.79
H -1.68 -1.83 -0.36

Product (Å), 25.8 kcal/mol from the start
N 1.26 0.06 1.04
C 0.53 -0.02 -0.04
N 1.00 -0.08 -1.25
O 2.35 0.12 -1.49
C -1.03 -0.07 -0.03
N -1.44 0.72 1.14
O -1.47 0.25 -1.20
O -1.29 -1.45 0.35
H 2.26 0.13 1.01
H 0.74 0.21 1.89
H 2.67 -0.72 -1.84
H -2.26 0.27 1.53
H -1.72 1.62 0.80
H 0.28 0.11 -1.96
H -1.73 -1.78 -0.44

Changing bonds at start, saddle and product (Å; atoms numbered as listed): O7–H14 0.97, 1.53, 1.91; N3–H14 1.96, 1.11, 1.03


C[C@H]1[C@@H](C)[C@H](C)S[C@@H]1C → C=C[C@H](C)[C@H](C)[C@@H](C)S

Start (Å)
C -1.96 1.82 0.14
C -0.56 1.28 -0.03
S 0.36 1.30 1.56
C 1.02 -0.40 1.38
C 0.31 -1.41 2.29
C 0.88 -0.71 -0.11
C 2.02 -0.11 -0.93
C -0.50 -0.18 -0.50
C -0.85 -0.31 -1.98
H -2.48 1.84 -0.82
H -2.53 1.20 0.84
H -1.95 2.84 0.53
H -0.01 1.90 -0.73
H 2.08 -0.34 1.65
H -0.51 -0.95 2.84
H 1.00 -1.83 3.02
H -0.10 -2.24 1.71
H 0.89 -1.80 -0.24
H 1.91 -0.33 -1.99
H 2.07 0.97 -0.79
H 2.97 -0.53 -0.60
H -1.24 -0.73 0.08
H -1.87 -0.01 -2.17
H -0.74 -1.35 -2.31
H -0.20 0.31 -2.60

Saddle point (Å), 67.8 kcal/mol above the start
C -2.03 1.68 0.10
C -0.57 1.22 0.06
S 0.22 1.51 1.67
C 1.26 -0.89 1.28
C 0.33 -1.38 2.22
C 0.97 -0.79 -0.18
C 2.06 -0.02 -0.91
C -0.45 -0.23 -0.42
C -0.86 -0.39 -1.88
H -2.49 1.61 -0.88
H -2.60 1.05 0.79
H -2.09 2.71 0.45
H -0.03 1.86 -0.64
H 2.24 -0.58 1.62
H -0.10 -0.13 2.28
H 0.70 -1.63 3.21
H -0.51 -1.96 1.86
H 0.96 -1.82 -0.55
H 1.88 0.00 -1.98
H 2.12 1.00 -0.54
H 3.03 -0.49 -0.75
H -1.14 -0.83 0.19
H -1.92 -0.17 -2.01
H -0.68 -1.40 -2.23
H -0.30 0.30 -2.52

Product (Å), 22.6 kcal/mol from the start
C -1.90 2.05 -0.18
C -0.53 1.41 0.01
S 0.16 1.91 1.63
C 1.23 -1.19 1.31
C 1.08 -2.42 1.82
C 0.83 -0.82 -0.09
C 1.96 -0.06 -0.79
C -0.54 -0.11 -0.20
C -1.15 -0.44 -1.57
H -2.24 1.97 -1.21
H -2.63 1.58 0.47
H -1.85 3.11 0.09
H 0.17 1.86 -0.69
H 1.67 -0.41 1.92
H -0.68 1.17 2.37
H 1.39 -2.65 2.83
H 0.65 -3.22 1.23
H 0.70 -1.77 -0.62
H 1.68 0.24 -1.80
H 2.23 0.84 -0.23
H 2.85 -0.68 -0.86
H -1.19 -0.54 0.56
H -2.18 -0.10 -1.65
H -1.14 -1.52 -1.73
H -0.58 0.03 -2.38

Bond lengths, start to saddle to product (Å; atoms in order): S3–C4 1.83, 2.64, 3.30; C5–H15 1.09, 1.32, 4.04; S3–H15 2.73, 1.79, 1.34


CC1=C[C@@H](C)[C@H](C)C1=N → CC1=CC(C)=C(N)C1C ([1,5] hydrogen shift)

Start (Å)
C 2.57 1.32 -0.62
C 1.34 0.56 -0.28
C 1.22 -0.71 0.15
C -0.20 -1.15 0.34
C -0.45 -1.83 1.67
C -1.01 0.16 0.16
C -2.27 0.01 -0.67
C 0.00 1.15 -0.41
N -0.20 2.30 -0.93
H 3.47 0.72 -0.46
H 2.54 1.65 -1.65
H 2.64 2.22 -0.01
H 2.06 -1.38 0.32
H -0.47 -1.84 -0.46
H -0.16 -1.18 2.50
H 0.12 -2.76 1.76
H -1.51 -2.08 1.79
H -1.27 0.52 1.16
H -2.03 -0.31 -1.69
H -2.94 -0.73 -0.23
H -2.82 0.95 -0.74
H -1.19 2.52 -0.94

Saddle point (Å), 87.5 kcal/mol above the start
C 2.63 1.50 -0.36
C 1.40 0.79 0.08
C 1.25 -0.53 0.42
C -0.12 -0.94 0.28
C -0.61 -2.23 0.85
C -0.91 0.39 0.54
C -2.37 0.39 0.14
C 0.06 1.18 -0.29
N -0.16 0.96 -1.61
H 3.50 0.84 -0.32
H 2.50 1.85 -1.38
H 2.84 2.36 0.27
H 2.07 -1.23 0.54
H -0.21 -0.35 -1.28
H -0.71 -2.18 1.93
H 0.10 -3.03 0.62
H -1.58 -2.51 0.44
H -0.82 0.61 1.61
H -2.52 -0.02 -0.86
H -2.95 -0.22 0.83
H -2.78 1.40 0.17
H -1.14 1.08 -1.84

Product (Å), 4.7 kcal/mol from the start
C 2.48 0.76 -1.18
C 1.25 0.38 -0.43
C 1.17 -0.73 0.53
C -0.06 -0.81 1.06
C -0.58 -1.81 2.04
C -0.92 0.28 0.47
C -2.16 -0.25 -0.23
C 0.04 0.97 -0.47
N -0.35 2.12 -1.16
H 2.98 -0.13 -1.59
H 2.26 1.41 -2.02
H 3.20 1.27 -0.55
H 2.00 -1.38 0.77
H 0.28 2.37 -1.91
H -1.01 -1.32 2.92
H 0.21 -2.47 2.38
H -1.37 -2.43 1.61
H -1.22 0.98 1.26
H -1.88 -0.95 -1.02
H -2.81 -0.78 0.47
H -2.75 0.55 -0.68
H -1.30 2.08 -1.51

Changing bonds at start, saddle and product (Å; atoms numbered as listed): C4–H14 1.10, 1.67, 4.37; N9–H14 4.18, 1.35, 1.01